Loss of methanethiol: 8 computed examples (electronic energies, gas phase; relative to separate molecules; closed-shell steps only)

barrier in kJ/mol
- CNC(C)SC → C=CNC.CS: 202 ± 2
- CSCN.Cl → C=N.CS.Cl: 59 ± 2
- CSCN → C=N.CS: 212 ± 1
- CNC(C)SC → C/C=N\C.CS: 185 ± 2
- CSC/C(C)=C/P → C=C(C)C=P.CS: 272 ± 2
- CSC/C(Br)=C(\C)F → C=C(F)C(=C)Br.CS: 233 ± 2
- CNC(C)SC → C/C=N/C.CS: 173 ± 2
- CSCCC1(Br)CC1 → C=CC1(Br)CC1.CS: 324 ± 2